Calculated reactions, lowest barriers found (gas phase, electronic energies; products apart)

reaction, barrier, reaction energy (eV)
P[C@]12C[C@H]1CO2 >> C=CCC(=O)P  1.53 ± 0.09  -1.39 ± 0.02
P[C@]12C[C@H]1CO2 >> OCC1CC1=P  2.25 ± 0.02  -0.33 ± 0.02
P[C@]12C[C@H]1CO2 >> C=O.PC1=CC1  2.62 ± 0.09  +1.25 ± 0.02
P[C@]12C[C@H]1CO2 >> C=CCOC=P  2.91 ± 0.02  -0.60 ± 0.02
C=C1CCP(CC)O1 >> C/C=P\CCC(C)=O  2.38 ± 0.02  +0.81 ± 0.02
C=C1CCP(CC)O1 >> C=C.C=C1CCPO1  2.61 ± 0.02  +1.41 ± 0.02
C=C1CCP(CC)O1 >> CC/P=C/CC(C)=O  3.32 ± 0.09  +0.83 ± 0.02
C=C1CCP(CC)O1 >> C#CCCP(O)CC  3.57 ± 0.02  +1.13 ± 0.02
C=C1CCP(CC)O1 >> C=C=CCP(O)CC  3.84 ± 0.02  +1.06 ± 0.02
CN1OCC[C@]1(C)[C@H](N)O >> CN1OCCC1(C)C=O.N  1.74 ± 0.03  +0.52 ± 0.03
CN1OCC[C@]1(C)[C@H](N)O >> CN1OCCC1(C)C=N.O  2.45 ± 0.03  +0.67 ± 0.03
CN1OCC[C@]1(C)[C@H](N)O >> C=N[C@](C)(CCO)[C@H](N)O  2.78 ± 0.03  -0.99 ± 0.03
CCC(=O)C(N)=S >> CCC1(O)SC1=N  1.61 ± 0.02  +1.25 ± 0.02
CCC(=O)C(N)=S >> CCC(=O)C(=N)S  1.92 ± 0.02  +0.61 ± 0.02
CCC(=O)C(N)=S >> C/C=C(\O)C(N)=S  3.28 ± 0.02  +0.30 ± 0.02
CCC(=O)C(N)=S >> CC(C=O)C(N)=S  3.33 ± 0.02  +0.26 ± 0.02
C/C=C(\C=O)CCl >> C=C/C(=C\O)CCl  1.44 ± 0.02  +0.33 ± 0.02
C#CSCC(=S)CC >> C=C(CC)SC=C=S  0.56 ± 0.02  -0.52 ± 0.02
C#CSCC(=S)CC >> C=[C-][S+]1C/C(=C\C)S1  2.04 ± 0.09  +1.05 ± 0.02
C#CSCC(=S)CC >> C=C=[S+]C/C([S-])=C\C  2.04 ± 0.09  +1.63 ± 0.09
C#CSCC(=S)CC >> C#CSC/C(S)=C\C  2.58 ± 0.02  +0.08 ± 0.02
C#CSCC(=S)CC >> S=C1CCC[C]SC1  2.83 ± 0.03  +0.43 ± 0.02